Lowest calculated barriers found (gas phase, no zero-point energy; products apart)

{
  "reactant": "C=CC(C=O)C1CSC1",
  "reactions_kcal_mol": [
    {
      "product": "C/C=C/C=O.C1=CSC1",
      "barrier": 54.7,
      "reaction_energy": 20.5,
      "error": 0.6
    },
    {
      "product": "C=CC(C=C)C=O.C=S",
      "barrier": 61.7,
      "reaction_energy": 31.4,
      "error": 2.1,
      "type": "retro-[2+2] cycloaddition"
    },
    {
      "product": "C1=C(C2CSC2)COC1",
      "barrier": 66.4,
      "reaction_energy": 0.8,
      "error": 2.1
    },
    {
      "product": "C=C/C(=C/O)C1CSC1",
      "barrier": 70.7,
      "reaction_energy": 4.0,
      "error": 0.6,
      "type": "[1,3] hydrogen shift"
    },
    {
      "product": "C=CC=C1CSC1.C=O",
      "barrier": 73.9,
      "reaction_energy": 26.5,
      "error": 0.7,
      "type": "loss of formaldehyde"
    },
    {
      "product": "C=C/C(C=O)=C/CSC",
      "barrier": 85.3,
      "reaction_energy": -1.9,
      "error": 0.6
    }
  ]
}